Computed barriers for different R in [R]CC(=O)SC with methanethiol (electronic energies, gas phase; reactants and products apart; closed-shell steps only; lowest routes found; ±0.7 kcal/mol)

R = isopropyl: CS.CSC(=O)CC(C)C → CC(C)C.CSC(=O)SC

barrier, reaction energy (kcal/mol)
- dihydroxyboryl  72.0  -5.4
- trifluoromethyl  72.3  -10.1
- chloromethyl  72.5  -5.0
- silyl  72.7  -4.6
- cyano  73.5  -9.4
- oxiranyl  74.9  -5.3
- trifluoromethoxy  75.2  -6.8
- trimethylsilyl  75.2  -2.0
- methoxy  76.4  -3.6
- aminomethyl  76.8  -2.8
- isopropyl  78.3  -3.5